Ring closure (ring of 4), calculated (gas phase, electronic energies; closed-shell steps only; from a machine-learned potential, ±0.02 eV)

(barrier; eV)
- C=C(COC)C(N)=O → COCC1=C(N)OC1: 2.71
- C=C(N=N)C(=N)O → N=C(O)C1=NNC1: 1.53
- C=CC=C=C(C)SCC → CCS/C(C)=C1\C=CC1: 1.67
- C/C=C(\C)C1=CCC1 → CC1=C2CC[C@@H]2[C@H]1C: 2.47
- C=C(SCF)C(=O)C=O → O=CC1=C(SCF)CO1: 2.10
- C=C=C(Cl)N=C → C=C1CN=C1Cl: 1.33